Isomers, calculated energies in kcal/mol (gas phase, no zero-point energy; best shapes found; from a machine-learned potential)

| isomer | energy |
|---|---|
| CC(=O)CCC(Br)c1ccc(N)cc1 | 0.0 |
| Nc1ccc(C(Br)CCCC=O)cc1 | 8.3 ± 1.0 |
| Nc1ccc(C(Br)C/C=C/CO)cc1 | 19.9 ± 1.0 |
| Nc1ccc([C@H](Br)CC[C@@H]2CO2)cc1 | 29.9 ± 1.0 |

| isomer | energy |
|---|---|
| CC1=C(N)C(=S)COC1O | 0.0 |
| CC1=C(N)[C@H]2S[C@H]2O[C@H]1O | 5.6 ± 0.7 |
| C/C(C=O)=C(\N)C(=S)CO | 10.1 ± 0.7 |
| CC1=COCC(SO)=C1N | 15.9 ± 0.7 |
| C[C@]12O[C@H]1OCC(=S)[C@@H]2N | 24.0 ± 0.7 |
| C[C@H]1C(=[NH2+])C(=S)CO[C@@H]1[O-] | 51.9 ± 2.1 |

| isomer | energy |
|---|---|
| OCCCCC(F)CBr | 0.0 |
| OCCCCC(Br)CF | 1.9 ± 0.6 |
| OCCCCCC(F)Br | 2.1 ± 0.6 |

| isomer | energy |
|---|---|
| CCCCC=C=CBr | 0.0 |
| C#CC(Br)CCCC | 0.2 ± 0.6 |
| CCCCC1C=C1Br | 20.5 ± 0.6 |
| C1CC[C-]2[Br+]C2CC1 | 42.9 ± 0.6 |

| isomer | energy |
|---|---|
| CCC(Br)c1ccco1 | 0.0 |
| CC/C=C1/C=CC(Br)O1 | 11.5 ± 0.6 |
| CC/C(Br)=C1\C=CCO1 | 15.6 ± 0.6 |
| Br[C@H]1CC[C@@]12C=CCO2 | 21.8 ± 0.6 |
| C=C=CC(=O)C(Br)CC | 26.8 ± 0.7 |
| CCC(Br)=C=CCC=O | 34.5 ± 0.6 |

| isomer | energy |
|---|---|
| C=C(Br)C(=P)CSN | 0.0 |
| C[C@]1(Br)P[C@@]12CSN2 | 7.9 ± 0.6 |
| C=C(Br)C1(P)CSN1 | 12.0 ± 0.6 |